Lowest calculated barriers found (electronic energies, gas phase; products apart; closed-shell steps only)

Reactant: C=C(C)SCCC(N)S
Product: C=C(C)SCCC([NH3+])[S-]
Reaction energy: 84 ± 3 kJ/mol
Barrier: 134 ± 3 kJ/mol

Reactant: C=C(C)SCCC(N)S
Product: C=C(C)SCCC=N.S
Reaction energy: 74 ± 3 kJ/mol
Barrier: 194 ± 3 kJ/mol

Reactant: C=C(C)SCCC(N)S
Product: C=CC(N)S.CC(C)=S
Reaction energy: 85 ± 3 kJ/mol
Barrier: 200 ± 3 kJ/mol

Reactant: C=C(C)SCCC(N)S
Product: C[C@H]1CS[C@H](N)CCS1
Reaction energy: -71 ± 3 kJ/mol
Barrier: 272 ± 9 kJ/mol

Reactant: C=C(C)SCCC(N)S
Product: C=C(C)SCC.NC=S
Reaction energy: 24 ± 3 kJ/mol
Barrier: 323 ± 3 kJ/mol

Reactant: C=C(C)SCCC(N)S
Product: C#CC.NC(S)CCS
Reaction energy: 152 ± 3 kJ/mol
Barrier: 373 ± 3 kJ/mol


Reactant: CC(C)C(N)C(=O)NCCC#N
Product: C=CC.N#CCCN/C(O)=C\N
Reaction energy: 216 ± 4 kJ/mol
Barrier: 289 ± 4 kJ/mol

Reactant: CC(C)C(N)C(=O)NCCC#N
Product: CC(C)CN.N#CCCN=C=O
Reaction energy: 98 ± 4 kJ/mol
Barrier: 387 ± 4 kJ/mol


Reactant: C[C@H]([C@H](O)Br)N1C=C1
Product: C[C@@H]1[C@@H](Br)O[C@H]2CN21
Reaction energy: -194 ± 2 kJ/mol
Barrier: 132 ± 2 kJ/mol

Reactant: C[C@H]([C@H](O)Br)N1C=C1
Product: Br.CC(C=O)N1C=C1
Reaction energy: 75 ± 3 kJ/mol
Barrier: 141 ± 3 kJ/mol

Reactant: C[C@H]([C@H](O)Br)N1C=C1
Product: C/C=C(/O)Br.C1=NC1
Reaction energy: -25 ± 2 kJ/mol
Barrier: 154 ± 3 kJ/mol

Reactant: C[C@H]([C@H](O)Br)N1C=C1
Product: C1=NC1.C=CC(O)Br
Reaction energy: -20 ± 2 kJ/mol
Barrier: 160 ± 2 kJ/mol

Reactant: C[C@H]([C@H](O)Br)N1C=C1
Product: C[C@H](O)[C@H](Br)N1C=C1
Reaction energy: 6 ± 2 kJ/mol
Barrier: 249 ± 3 kJ/mol


Reactant: CP(C)C(N)C(=O)NCS(C)=O
Product: C=NC(=O)C(N)P(C)C.CSO
Reaction energy: 130 ± 4 kJ/mol
Barrier: 116 ± 4 kJ/mol

Reactant: CP(C)C(N)C(=O)NCS(C)=O
Product: CP(C)C(N)C(=O)N[CH-][S+](C)O
Reaction energy: 113 ± 4 kJ/mol
Barrier: 205 ± 4 kJ/mol

Reactant: CP(C)C(N)C(=O)NCS(C)=O
Product: [CH2-][S+](O)CNC(=O)C(N)P(C)C
Reaction energy: 118 ± 4 kJ/mol
Barrier: 212 ± 4 kJ/mol

Reactant: CP(C)C(N)C(=O)NCS(C)=O
Product: [CH2-][S+]1CNC(O)(C(N)P(C)C)O1
Reaction energy: 131 ± 4 kJ/mol
Barrier: 222 ± 4 kJ/mol

Reactant: CP(C)C(N)C(=O)NCS(C)=O
Product: CPC.CS(=O)CNC(=O)C=N
Reaction energy: 98 ± 4 kJ/mol
Barrier: 239 ± 4 kJ/mol

Reactant: CP(C)C(N)C(=O)NCS(C)=O
Product: CP(C)/C(N)=C(/[O-])[NH2+]CS(C)=O
Reaction energy: 156 ± 4 kJ/mol
Barrier: 314 ± 4 kJ/mol

Reactant: CP(C)C(N)C(=O)NCS(C)=O
Product: C=PC.CS(=O)CNC(=O)CN
Reaction energy: 126 ± 4 kJ/mol
Barrier: 396 ± 4 kJ/mol